Computed reactant, transition state and product (gas phase, no zero-point energy; from a machine-learned potential, ±0.02 eV)

C=C=NC(=S)C(C)=S → C#C/N=C(\S)C(C)=S ([1,5] hydrogen shift)

Reactant (Å):
C 2.789 1.388 -1.016
C 1.876 0.466 -0.856
N 1.092 -0.452 -0.713
C -0.282 -0.474 -0.617
S -1.240 -0.719 -1.913
C -0.833 -0.297 0.765
C -2.219 -0.808 1.013
S 0.030 0.494 1.893
H 3.117 1.653 -2.009
H 3.196 1.889 -0.153
H -2.309 -1.836 0.667
H -2.452 -0.740 2.070
H -2.936 -0.220 0.441

Transition state (Å), 1.29 eV above it:
C 2.533 1.144 -1.472
C 2.090 1.094 -0.287
N 1.224 0.739 0.565
C 0.176 0.027 0.120
S -0.026 -0.389 -1.500
C -0.823 -0.391 1.154
C -2.185 -0.773 0.660
S -0.401 -0.438 2.718
H 1.478 0.456 -1.835
H 3.316 1.480 -2.118
H -2.116 -1.661 0.031
H -2.843 -0.970 1.499
H -2.596 0.023 0.037

Product (Å), at +0.51 eV:
C 2.936 1.468 -1.221
C 2.085 1.102 -0.443
N 1.180 0.724 0.456
C 0.173 -0.000 0.109
S -0.163 -0.569 -1.520
C -0.822 -0.410 1.148
C -2.198 -0.753 0.661
S -0.392 -0.488 2.707
H 0.942 -0.011 -2.044
H 3.704 1.810 -1.869
H -2.162 -1.632 0.015
H -2.847 -0.963 1.504
H -2.611 0.064 0.067

Bond lengths, start to saddle to product (Å; atoms in order): C1-H9 1.08, 1.31, 2.62; S5-H9 4.96, 1.76, 1.34